Computed activation energies (electronic energies, gas phase; closed-shell steps only; from a machine-learned potential)

C=C(C[SiH3])C(C)/C=C/C
1. C=C1C[SiH2][C@@H](CC)[C@@H]1C; Ea = 254 ± 3 kJ/mol
2. C=C(C[SiH3])/C(C)=C/CC; Ea = 348 ± 3 kJ/mol

CCO/C(C(=N)F)=C(/N)Br
1. CCO/C(C(=N)Br)=C(/N)F; Ea = 45 ± 3 kJ/mol
2. CCOC(=C=N)C(=N)Br.F; Ea = 151 ± 3 kJ/mol

N/N=N/C(Br)=C1/CN1
1. NN/N=C(/Br)C1=NC1; Ea = 108 ± 2 kJ/mol
2. N/N=N/[C@@]1(Br)[C@@H]2CN21; Ea = 264 ± 9 kJ/mol

CC(C)(F)N1CC1Br
1. C=C(C)N1CC1Br.F; Ea = 191 ± 2 kJ/mol
2. CC(C)(F)/N=C\CBr; Ea = 217 ± 9 kJ/mol
3. C/C(Br)=N/C(C)(C)F; Ea = 272 ± 9 kJ/mol
4. CC(C)(F)[NH+]1C=C1.[Br-]; Ea = 294 ± 2 kJ/mol
5. Br.CC(C)(F)N1C=C1; Ea = 300 ± 2 kJ/mol
6. BrC1CN1.C=C(C)F; Ea = 349 ± 2 kJ/mol